Calculated reactions, lowest barriers found (gas phase, no zero-point energy; products apart)

product, barrier, reaction energy (kcal/mol)

C[C@@H](P)C[C@@]1(C)CC(=O)N1
C=C(C)CC(C)P.N=C=O	47.7 ± 0.7	10.7 ± 0.7
C=C=O.CC(=N)CC(C)P	53.1 ± 0.7	31.5 ± 0.7
C[C@@H]1C[C@](C)(N)CC(=O)P1	58.4 ± 0.7	-7.0 ± 0.7
C[C@@H](P)C[C@@]1(C)CC(O)=N1	62.6 ± 0.7	14.1 ± 0.7
C[C@@H](P)C[C@@]1(C)CN1.[C-]#[O+]	95.7 ± 2.1	28.2 ± 0.7
C[C@@H](P)C[C@@]1(C)CN1C=O	97.8 ± 2.1	20.9 ± 0.7